Computed reactions, easiest found (gas phase, electronic energies; products apart)

# C=C(N)N(C)SP

| product | reaction energy (kcal/mol) | barrier (kcal/mol) |
|---|---|---|
| C/N=C(\C)N.P=S | -1.1 ± 0.5 | 21.3 ± 0.5 |
| C/N=C(/C)N.P=S | -2.5 ± 0.5 | 24.7 ± 0.5 |
| C=C(N)NC.P=S | 6.5 ± 0.5 | 38.4 ± 0.5 |
| C=C(N)N(C)[PH2]=S | -21.5 ± 0.5 | 56.5 ± 2.1 |
| CC(=N)N(C)SP | -9.3 ± 0.5 | 58.0 ± 0.5 |